Computed reactions and their energies (gas phase, electronic energies; reactants and products apart; ±0.7 kcal/mol)

C[C:1](OC(=O)CCN)=[O:2].[SH2:3]>>C[C:1](OC(=O)CCN)([OH:2])[SH:3]
broken S3–H4; formed C1–S3, O2–H4
ΔE = -1.8 kcal/mol

CC(=O)O[C:1](CCN)=[O:2].[SH2:3]>>CC(=O)O[C:1](CCN)([OH:2])[SH:3]
broken S3–H4; formed C1–S3, O2–H4
ΔE = -4.5 kcal/mol

CC(=O)O[C:2](=O)[CH2:1]CN.[SH2:3]>>CC(=O)O[C:2](=O)[SH:3].NC[CH3:1]
broken C1–C2, S3–H4; formed C1–H4, C2–S3
ΔE = +4.4 kcal/mol